Isomers by computed energy, kJ/mol (gas phase, no zero-point energy; best shapes found; ±3 kJ/mol)

CB(O)/C(Cl)=C\C(C)=O  0
CB(O)C(Cl)=C=C(C)O  74
CC#CC(O)(Cl)B(C)O  99